Lowest calculated barriers found (gas phase, electronic energies; products apart)

{
 "reactant": "CNC1=NN=CNO1",
 "reactions_kcal_mol": [
  {
   "product": "CNC(=O)/N=N\\C=N",
   "reaction_energy": -30,
   "barrier": 16,
   "error": 1,
   "type": "ring opening"
  },
  {
   "product": "C/N=C1/NN=CNO1",
   "reaction_energy": -2,
   "barrier": 45,
   "error": 1,
   "type": "[1,3] hydrogen shift"
  }
 ]
}
{
 "reactant": "S/C=C1/C[SiH2]1",
 "reactions_kcal_mol": [
  {
   "product": "C=C([SiH3])C=S",
   "reaction_energy": -19,
   "barrier": 34,
   "error": 2
  },
  {
   "product": "S=CC1C[SiH2]1",
   "reaction_energy": -10,
   "barrier": 42,
   "error": 1
  },
  {
   "product": "C#CC[SiH2]S",
   "reaction_energy": -29,
   "barrier": 50,
   "error": 1
  }
 ]
}
{
 "reactant": "C[C@H]1CN=C1[C@H](C)O",
 "reactions_kcal_mol": [
  {
   "product": "C=N/C(=C/C)C(C)O",
   "reaction_energy": 0,
   "barrier": 38,
   "error": 1,
   "type": "ring opening"
  },
  {
   "product": "C=CC1=NCC1C.O",
   "reaction_energy": 13,
   "barrier": 70,
   "error": 1,
   "type": "loss of water"
  },
  {
   "product": "CC=O.[C-]#[N+]CCC",
   "reaction_energy": 11,
   "barrier": 77,
   "error": 1,
   "type": "loss of acetaldehyde"
  },
  {
   "product": "C/C(O)=C1\\NCC1C",
   "reaction_energy": 6,
   "barrier": 78,
   "error": 1,
   "type": "[1,3] hydrogen shift"
  },
  {
   "product": "C.CC1CN=C1C=O",
   "reaction_energy": 15,
   "barrier": 98,
   "error": 1,
   "type": "loss of methane"
  }
 ]
}
{
 "reactant": "CC(CCN)(C(=O)Cl)C(=O)Cl",
 "reactions_kcal_mol": [
  {
   "product": "C[C@]1(C(=O)Cl)CCN[C@]1(O)Cl",
   "reaction_energy": -2,
   "barrier": 34,
   "error": 1
  },
  {
   "product": "CC(CCNC(=O)Cl)C(=O)Cl",
   "reaction_energy": -15,
   "barrier": 61,
   "error": 1
  },
  {
   "product": "C=CC(C)(C(=O)Cl)C(=O)Cl.N",
   "reaction_energy": 18,
   "barrier": 68,
   "error": 1,
   "type": "loss of ammonia"
  }
 ]
}